Calculated reaction energies (gas phase, no zero-point energy; products apart; closed-shell steps only; ±0.8 kcal/mol)

**COCOC(=O)COS(C)(=O)=O**

| product | reaction energy (kcal/mol) |
|---|---|
| C=S1(=O)OCC(O)(OCOC)O1 | 57.2 |
| COCO/C(O)=C/OS(C)(=O)=O | 24.6 |
| COCOC(=O)C1OS1(C)(=O)O | 63.7 |
| C=S(=O)(O)OCC(=O)OCOC | 51.1 |
| COCO.CS(=O)(=O)OC=C=O | 51.9 |

**COC(=O)CB(O)O**

| product | reaction energy (kcal/mol) |
|---|---|
| C=C(OC)OB(O)O | 3.9 |
| C=C=O.COB(O)O | 14.2 |
| COC1(O)CB(O)O1 | 32.6 |
| COC(C)=O.O=BO | 27.4 |
| CO/C(O)=C/B(O)O | 16.7 |

**O=C(CC(F)F)OCc1ccco1**

| product | reaction energy (kcal/mol) |
|---|---|
| C=C1OC=CC1OC(=O)CC(F)F | 15.6 |
| OC1(CC(F)F)OCc2occc21 | 17.2 |
| O=Cc1ccco1.O[C]CC(F)F | 82.7 |
| O=C1CC(F)(F)[C@@H]2C=CO[C@H]2CO1 | 9.2 |